Computed reactant, transition state and product (electronic energies, gas phase; machine-learned potential, ±2 kJ/mol)

CC(C)CNC[SiH3] → CC(C)C[NH2+]C[SiH2-] ([1,3] hydrogen shift)

Start (Å)
C -1.924 -0.523 -0.375
C -1.124 -0.003 0.812
C -1.886 -0.218 2.114
C 0.242 -0.688 0.906
N 1.115 -0.592 -0.256
C 1.464 0.772 -0.645
Si 2.697 0.718 -2.056
H -2.901 -0.046 -0.426
H -1.415 -0.335 -1.321
H -2.081 -1.601 -0.284
H -0.967 1.071 0.683
H -2.046 -1.284 2.291
H -2.863 0.264 2.080
H -1.339 0.186 2.966
H 0.084 -1.752 1.108
H 0.788 -0.281 1.761
H 0.699 -1.078 -1.040
H 0.604 1.403 -0.911
H 1.946 1.257 0.210
H 2.122 -0.076 -3.165
H 3.956 0.089 -1.621
H 2.975 2.083 -2.549

Saddle point (Å), 220 kJ/mol above the start
C -2.003 -1.016 -0.084
C -1.096 -0.151 0.783
C -1.494 -0.254 2.250
C 0.366 -0.556 0.626
N 0.932 -0.299 -0.703
C 1.156 1.135 -1.104
Si 2.917 0.871 -1.894
H -3.044 -0.716 0.029
H -1.761 -0.941 -1.144
H -1.923 -2.064 0.210
H -1.192 0.891 0.467
H -1.368 -1.276 2.612
H -2.538 0.021 2.388
H -0.886 0.401 2.872
H 0.476 -1.624 0.835
H 0.991 -0.014 1.337
H 0.407 -0.784 -1.424
H 0.325 1.509 -1.698
H 1.227 1.720 -0.187
H 2.735 0.998 -3.375
H 2.176 -0.560 -0.954
H 3.745 2.073 -1.567

Product (Å), 187 kJ/mol from the start
C -1.818 -0.775 -0.312
C -1.034 -0.078 0.793
C -1.683 -0.313 2.152
C 0.405 -0.567 0.857
N 1.131 -0.412 -0.428
C 1.354 0.988 -0.964
Si 2.863 0.808 -2.217
H -2.861 -0.463 -0.287
H -1.441 -0.536 -1.308
H -1.794 -1.858 -0.184
H -1.020 0.994 0.593
H -1.718 -1.379 2.384
H -2.704 0.064 2.157
H -1.134 0.190 2.948
H 0.431 -1.626 1.123
H 0.973 -0.009 1.600
H 0.673 -0.951 -1.161
H 0.395 1.339 -1.340
H 1.643 1.589 -0.102
H 2.079 0.922 -3.506
H 2.084 -0.807 -0.390
H 3.324 2.240 -2.127

Changing bonds at start, saddle and product (Å; atoms numbered as listed): Si7-H21 1.47, 1.87, 2.56; N5-H21 3.22, 1.30, 1.03